Addition, calculated barrier and reaction energy (electronic energies, gas phase; relative to separate molecules; closed-shell steps only; from a machine-learned potential)

barrier, reaction energy in kJ/mol
C=Cc1ccccn1.P → C=CC1=CCC=CN1P: 271 ± 3, 34 ± 3
C1=CCC=C1.Clc1ccccn1 → Clc1ncccc1C1C=CCC1: 200 ± 4, -90 ± 4
CC(C)c1ccccn1.[SiH4] → CC(C)[C@@H]1C=C[C@@H]([SiH3])C=N1: 182 ± 3, 17 ± 3
c1c[nH]cn1.c1ccncc1 → C1=C[C@@H]([C@@H]2C=NC=N2)CC=N1: 258 ± 3, 105 ± 3
COCc1ccccn1.O=[O+][O-] → COCc1cc(OOO)ccn1: 140 ± 9, -194 ± 4
F.c1ccc(-c2ccncc2)nc1 → FC1(c2ccncc2)CC=CC=N1: 261 ± 4, 84 ± 4
BC.Cc1ccccn1 → CB[C@@H]1C=C[C@@H](C)N=C1: 125 ± 3, -1 ± 3
C=COC.c1ccc(C2CC2)nc1 → C=COCC1C=CCN=C1C1CC1: 313 ± 4, 46 ± 4
CC(=O)Nc1ccccn1.Cl → CC(=O)NC1(Cl)C=CCC=N1: 150 ± 3, 89 ± 3
C#N.O=C(O)Cc1ccccn1 → N=CC1C=C=C(CC(=O)O)N=C1: 439 ± 4, 290 ± 4